[1,3] shift of a group, calculated (gas phase, electronic energies; closed-shell steps only; ±0.6 kcal/mol)

(barrier, reaction energy; kcal/mol)
O=C=CC(O)Cl → O=C(O)/C=C/Cl: 44.8, -22.6
CSC(=N)OC1CCSCC1 → CNC(=S)OC1CCSCC1: 70.6, -8.1
N#COP1C=CCC1 → O=C=NP1C=CCC1: 39.1, -20.6
NC1OCCC(=C=O)O1 → NC1OCCC(=O)C1=O: 47.1, -18.2